[R]CC(CO)B(O)O (loss of formaldehyde): calculated barriers for 6 substituents R (electronic energies, gas phase; products apart; closed-shell steps only; lowest routes found; ±0.7 kcal/mol)

R = carboxy: O=C(O)CC(CO)B(O)O → C=O.O=C(O)CCB(O)O

| R | barrier (kcal/mol) | reaction energy (kcal/mol) |
|---|---|---|
| cyanomethyl | 91.9 | 20.3 |
| H | 88.6 | 21.4 |
| tert-butyl | 88.7 | 17.1 |
| trimethylsilyl | 91.6 | 22.0 |
| allyl | 92.4 | 23.5 |
| carboxy | 94.7 | 21.9 |